Calculated relative energies of isomers, kcal/mol (gas phase, electronic energies; best shapes found; from a machine-learned potential)

| isomer | energy |
|---|---|
| C=C1C=NC(=S)O1 | 0 |
| S=C1O[C]C2CN12 | 69 ± 2 |
| S=C1OC2=CN1C2 | 127 ± 2 |

| isomer | energy |
|---|---|
| C=CC1=CC(=O)OC1 | 0 |
| O=C=CC1=CCOC1 | 29 ± 1 |
| C=CC(=C=C=O)CO | 49 ± 1 |
| O=C=C1CC=C1CO | 49 ± 1 |
| C=C/C(C#CO)=C\O | 61 ± 1 |

| isomer | energy |
|---|---|
| COC1=PC(C)C1 | 0 |
| C/C=C/C(=P)OC | 4 ± 1 |
| COC1=CC(C)P1 | 8 ± 1 |
| CO[C@@H]1[C@H]2[C@H](C)P21 | 14 ± 1 |
| CO[C@@H]1[C@H]2[C@@H](C)P21 | 15 ± 1 |

| isomer | energy |
|---|---|
| C=C/N=C(/C)C=C=C=S | 0 |
| CC1=NCCC(=S)C#C1 | 5 ± 1 |
| C=C(C#CC=S)N1CC1 | 22 ± 1 |
| CC(=C=C=C=S)N1CC1 | 24 ± 1 |
| SC#CC1=C(N2CC2)C1 | 54 ± 1 |